Reactions found by calculation (gas phase, electronic energies; products apart; machine-learned potential)

reactant: CPCC(/C(=C\[OH:2])C(C)O)=[O:1]
product: CPC/C(=C(/C=[O:2])C(C)O)[OH:1]
bonds: broken O2-H3; formed O1-H3
barrier: 0.26 ± 0.03 eV
reaction energy: -0.04 ± 0.03 eV

reactant: CC(O)/[C:2](C(=O)C[PH:1]C)=[CH:3]/O
product: C[C@@H](O)[C@:2]1([CH2:3]O)C(=O)C[P:1]1C
bonds: broken P1-H4; formed P1-C2, C3-H4
barrier: 2.55 ± 0.09 eV
reaction energy: +0.31 ± 0.03 eV

reactant: CPCC(=[O:1])/[C:2](=C\O)[CH:3](C)[OH:4]
product: CPCC([OH:1])=[C:2]=CO.C[CH:3]=[O:4]
bonds: broken C2-C3, O4-H5; formed O1-H5
barrier: 2.57 ± 0.03 eV
reaction energy: +2.14 ± 0.03 eV

reactant: CP[CH2:1][C:2](=O)/C(=C\[OH:3])C(C)O
product: CC(O)C(C=[O:3])=[C:2]=O.CP[CH3:1]
bonds: broken C1-C2, O3-H4; formed C1-H4
barrier: 2.88 ± 0.03 eV
reaction energy: +1.01 ± 0.03 eV

reactant: CPCC(=O)/C(=C\O)[CH:1]([CH3:2])[OH:3]
product: CPCC(=O)/C(=C\O)[CH:1]=[CH2:2].[OH2:3]
bonds: broken C1-O3, C2-H4; formed O3-H4
barrier: 3.38 ± 0.03 eV
reaction energy: +0.58 ± 0.03 eV

reactant: C[CH2:4]/C=[N:3]\[SiH2][CH:2]=[CH2:1]
product: C/[CH:4]=C\[N:3]1[SiH2][CH:2]1[CH3:1]
bonds: broken C4-H5; formed C1-H5, C2-N3
barrier: 2.09 ± 0.02 eV
reaction energy: +0.94 ± 0.02 eV

reactant: C(/C[CH3:3])=N/[SiH2][CH:2]=[CH2:1]
product: C1=N[SiH2][CH2:2][CH2:1][CH2:3]C1
bonds: broken C3-H4; formed C1-C3, C2-H4
barrier: 3.97 ± 0.02 eV
reaction energy: -0.77 ± 0.02 eV